Easiest reactions found, calculated (electronic energies, gas phase; products apart; closed-shell steps only)

OCONCF

| product | barrier (eV) | reaction energy (eV) |
|---|---|---|
| C=O.ONCF | 2.23 ± 0.02 | 0.78 ± 0.02 |
| C=NOCO.F | 2.27 ± 0.02 | 0.21 ± 0.02 |
| OCOCNF | 3.24 ± 0.02 | 0.63 ± 0.02 |

C=C(Cl)N(C)C(=O)C1(C)CC1

| product | barrier (eV) | reaction energy (eV) |
|---|---|---|
| C=C(Cl)N(C)C(=O)/C(C)=C\C | 2.87 ± 0.03 | -0.36 ± 0.03 |
| C#CCl.C/N=C(/O)C1(C)CC1 | 3.16 ± 0.03 | 2.28 ± 0.03 |
| C=C(CC)C(=O)N(C)C(=C)Cl | 3.37 ± 0.09 | -0.17 ± 0.03 |
| C=NC(=C)Cl.CC1(C=O)CC1 | 3.62 ± 0.03 | 1.22 ± 0.03 |
| CN1C(=O)C2(CCC1Cl)CC2 | 4.71 ± 0.04 | -1.29 ± 0.03 |